Calculated reaction energies (electronic energies, gas phase; products apart; closed-shell steps only)

C[C@@H:1]1C=C(O)[C@H:2]1O>>C/[CH:1]=C/C(O)=[CH:2]/O
broken C1–C2
energy change -11.3 ± 0.3 kcal/mol

C[C@H]1[C@H]([OH:3])[C:2](O)=[CH:1]1>>C[C@H]1[C@H]2[C@@:2](O)([CH2:1]1)[O:3]2
broken O3–H4; formed C1–H4, C2–O3
energy change 10.3 ± 0.3 kcal/mol

C[C@@H]1C=[C:1]([OH:2])[C@H:3]1O>>CC(C=[C:1]=[O:2])[CH2:3]O
broken C1–C3, O2–H4; formed C3–H4
energy change -10.2 ± 0.3 kcal/mol

C[C@@H:1]1C=C(O)[C@H:2]1[OH:3]>>C[CH2:1]/C=C(/O)[CH:2]=[O:3]
broken C1–C2, O3–H4; formed C1–H4
energy change -19.3 ± 0.3 kcal/mol

---

CC1(C)CC[C@@H:1](C)[C@:2](C)([F:3])C1>>CC1(C)CC[C:1](C)=[C:2](C)C1.[FH:3]
broken C1–H4, C2–F3; formed F3–H4
energy change 13.8 ± 0.8 kcal/mol

C[C@@H]1CCC(C)(C)[CH2:1][C@@:2]1(C)[F:3]>>CC1CCC(C)(C)[CH:1]=[C:2]1C.[FH:3]
broken C1–H4, C2–F3; formed F3–H4
energy change 15.0 ± 0.8 kcal/mol

---

CC(C)(C)[NH2+]CC([CH3:1])=[O:2]>>CC(C)(C)[NH2+]CC(=[CH2:1])[OH:2]
broken C1–H3; formed O2–H3
energy change 10.1 ± 0.6 kcal/mol

CC([CH2:1][NH2+]C(C)(C)C)=[O:2]>>C/C(=[CH:1]/[NH2+]C(C)(C)C)[OH:2]
broken C1–H3; formed O2–H3
energy change 6.4 ± 0.6 kcal/mol

CC(C)(C)[NH2+:2][CH2:1][C:3](=O)[CH3:4]>>CC(C)(C)[NH2+:2][C:3](=O)[CH2:1][CH3:4]
broken C1–N2, C3–C4; formed C1–C4, N2–C3
energy change 5.9 ± 0.6 kcal/mol